Substituent effects on [R]CF with hydrogen chloride, computed (gas phase, electronic energies; reactants and products apart; closed-shell steps only; lowest routes found; ±1.5 kJ/mol)

R = silyl: Cl.FC[SiH3] → F.[SiH3]CCl

| R | barrier relative to R = H (kJ/mol) | reaction energy (kJ/mol) |
|---|---|---|
| carboxymethyl | -19 | -25 |
| carbamoyl | -26 | -23 |
| methoxy | -123 | -6 |
| silyl | -26 | -44 |
| ethyl | -28 | -25 |
| isopropyl | -36 | -25 |
| methyl | -22 | -24 |
| hydroxy | -92 | -15 |
| vinyl | -69 | -26 |
| trimethylsilyl | -38 | -46 |
| H | 0 | -30 |
(R = H: 238 kJ/mol)